Easiest reactions found, calculated (gas phase, no zero-point energy; reactants and products apart; closed-shell steps only)

product, barrier, reaction energy (kcal/mol)

**C#CC(C)N=C.NC1(C=O)CO1**
C=NC(C)=C=C[C@H](O)[C@@]1(N)CO1	30.7 ± 0.8	-21.1 ± 0.9

---

**NCOC[NH+](N)[BH2-]C1=NC1**
C1=NC1.NCOC[NH+]1[BH2-]N1	77.4 ± 0.7	+23.1 ± 0.7

---

**C=C(N)PCF**
C=C([NH3+])[P-]CF	50.2 ± 0.4	+37.3 ± 0.5
C=PC(=C)N.F	54.8 ± 0.4	+8.2 ± 0.4
C/C(N)=P\CF	58.9 ± 0.4	-2.3 ± 0.4
CC(=N)PCF	64.7 ± 0.4	-1.0 ± 0.4
F.N=C1CCP1	80.4 ± 0.5	+5.6 ± 0.4

---

**CC1OC=CC=NO1**
C=CO/N=C\CC=O	51.2 ± 0.6	+11.7 ± 0.6
CC=O.N=C=CC=O	53.8 ± 0.6	-7.0 ± 0.6
CC1ON1/C=C\C=O	56.3 ± 0.6	+20.8 ± 0.6
CC(=O)O/C=C\C=N	56.6 ± 2.1	-40.0 ± 0.6
C=CO/C=C\CN=O	63.6 ± 0.6	+36.5 ± 0.6
C=CO/C=C\C=N/O	70.8 ± 0.6	+16.9 ± 0.6

---

**N=CC(=O)SC(=O)Br**
N=CC(=O)OC(=S)Br	27.2 ± 0.6	+13.1 ± 0.6
N=CC(=S)OC(=O)Br	27.2 ± 0.6	+9.2 ± 0.6
C#N.O=C(S)Br.[C-]#[O+]	45.1 ± 0.6	+9.7 ± 0.6
N=CC(=O)C(=O)SBr	47.0 ± 0.7	+6.3 ± 0.6
N=CC(=O)SBr.[C-]#[O+]	62.6 ± 2.1	+4.5 ± 0.6

---

**C=CSCCN.OC1=C2CC12O**
C[C@H](SCCN)[C@]12C[C@@]1(O)C2=O	22.8 ± 0.9	-53.4 ± 0.8
C[C@H](SCCN)[C@]1(O)C2=C[C@@]21O	30.5 ± 0.9	-23.9 ± 0.8
NCCSCCOC1=C2CC21O	54.9 ± 0.9	-14.8 ± 0.8

---

**CC#CC(=O)[SiH2]C=C=N**
CC#C[C@]1(O)[SiH2][C@@H]1C#N	40.9 ± 2.1	+4.7 ± 0.6
C=C=C=C(O)[SiH2]C=C=N	61.3 ± 0.6	+12.1 ± 0.6
CC#CC(=O)[SiH2]CC#N	66.7 ± 0.6	-20.4 ± 0.6

---

**CC[C@](N)(C=O)[C@H]1CN1**
CC[C@]1(N)[C@@H](O)N2C[C@@H]21	55.8 ± 0.7	+13.2 ± 0.6
C=C.N/C(=C\O)C1CN1	58.8 ± 0.6	+30.8 ± 0.6
C/C=C(\N)C1CN1.C=O	72.2 ± 0.7	+28.0 ± 0.6
C1CN1.CCC(=N)C=O	84.1 ± 0.6	+21.5 ± 0.6

---

**CC(=S)C(Br)=C=O**
O=C/C(Br)=C1\CS1	44.8 ± 0.5	+9.8 ± 0.5
CC(=O)C(Br)=C=S	54.0 ± 0.5	+1.1 ± 0.5
C=C(S)C(Br)=C=O	58.8 ± 0.5	+9.3 ± 0.5
O=C1CC(S)=C1Br	66.7 ± 0.5	+0.7 ± 0.5
C[C@]12S[C@]1(Br)C2=O	67.3 ± 2.1	+32.2 ± 0.5
OC1=C(Br)C(=S)C1	81.6 ± 0.6	+7.0 ± 0.5

---

**C[C@H]1C[C@H]1C(=S)C(=O)OC#N**
C=CC/C=C(\S)C(=O)OC#N	20.2 ± 0.8	-6.6 ± 0.8
C[C@H]1C[C@H]1C(=C=O)SN=C=O	20.9 ± 0.8	-5.0 ± 0.8
CC1C=C(C(=O)OC#N)SC1	40.0 ± 2.1	-27.0 ± 0.8
CCCC1=C(C(=O)OC#N)S1	56.3 ± 0.8	+19.4 ± 0.8

---

**CNC1C[SiH2]CO1**
C1O[SiH2]1.C=CNC	41.6 ± 0.5	+28.0 ± 0.5
C/N=C\C[SiH2]CO	50.5 ± 0.5	+8.3 ± 0.5
CN/C=C/[SiH2]CO	60.1 ± 0.5	+8.5 ± 0.5
CNCC[SiH2]C=O	61.9 ± 0.5	+10.2 ± 0.5
C/N=C/OC[SiH2]C	68.5 ± 0.6	+0.7 ± 0.5
C/[NH+]=C/C[SiH-]CO	71.8 ± 0.5	+36.7 ± 0.5
C/N=C\OC[SiH2]C	83.1 ± 0.5	+4.4 ± 0.5

---

**C/N=C1/CO[C@](O)(S)[C@H](C)C1**
C/N=C(/CO)CC(C)C(O)=S	32.2 ± 0.8	-1.6 ± 0.8
C/N=C1/COC(=O)C(C)C1.S	32.5 ± 0.8	-1.1 ± 0.8
C/N=C1/COC(=S)C(C)C1.O	39.1 ± 0.8	+7.3 ± 0.8
C/N=C(/CO)CC(C)C(=O)S	42.1 ± 0.8	-3.8 ± 0.8
CNC1=CO[C@](O)(S)[C@H](C)C1	65.5 ± 0.8	+1.4 ± 0.8
CCC/C(COC(=O)S)=N\C	82.8 ± 0.8	-5.9 ± 0.8
C=NC(=C)COC(O)(S)CC	99.5 ± 0.8	+22.8 ± 0.8